Loss of hydrogen, calculated barrier and reaction energy (gas phase, no zero-point energy; reactants and products apart; closed-shell steps only; machine-learned potential)

(barrier, reaction energy; kcal/mol)
C/C(N)=C(\N)F → CC(=N)C(=N)F.[H][H]: 100.0 ± 0.4, +22.8 ± 0.4
CC(C)Br → BrC1CC1.[H][H]: 117.4 ± 2.0, +48.4 ± 0.3
CC1=C(O)COC1Br → C=C1C(=O)COC1Br.[H][H]: 63.8 ± 0.6, +30.5 ± 0.6
OCCCC(O)Br → O=C(Br)CCCO.[H][H]: 89.3 ± 0.5, +17.2 ± 0.5
CC([SiH3])Br → CC(=[SiH2])Br.[H][H]: 94.6 ± 0.3, +55.2 ± 0.3
BrCCBr → Br/C=C\Br.[H][H]: 115.2 ± 0.4, +41.4 ± 0.3
[SiH3]CCBr → [H][H].[SiH2]=CCBr: 90.7 ± 0.3, +54.5 ± 0.3
CC1=C(C=O)N1 → CC1=NC1=C=O.[H][H]: 48.7 ± 0.4, +21.6 ± 0.5
CC(Br)CCO → CC(Br)CC=O.[H][H]: 92.7 ± 0.5, +25.4 ± 0.4
CC(C)CCBr → CC(C)/C=C\Br.[H][H]: 113.7 ± 0.4, +37.3 ± 0.4
F.FC(F)CCBr → F.FC(F)=CCBr.[H][H]: 97.5 ± 0.6, +42.6 ± 0.5
CP(C)CC(O)Br → CP(C)CC(=O)Br.[H][H]: 87.2 ± 0.5, +15.8 ± 0.5